Calculated start, saddle point and product (gas phase, electronic energies; ±3 kJ/mol)

CCN(C(C)=N)C1=CC1 → CC#N.CCN=C1CC1

Reactant (Å):
C 1.9 0.5 0.9
C 0.4 0.7 1.0
N -0.4 0.1 -0.0
C -0.6 0.7 -1.3
C -0.2 2.1 -1.4
N -1.1 0.1 -2.3
C -0.7 -1.2 0.2
C -1.2 -2.3 -0.2
C -0.7 -2.2 1.3
H 2.1 -0.6 0.9
H 2.5 1.0 1.7
H 2.3 0.8 -0.1
H 0.2 1.8 1.0
H 0.1 0.4 2.0
H 0.8 2.3 -1.2
H -0.8 2.7 -0.7
H -0.4 2.4 -2.4
H -1.3 -0.9 -2.0
H -1.7 -3.0 -0.9
H 0.3 -2.7 1.5
H -1.3 -2.2 2.1

Transition state (Å), 177 kJ/mol above it:
C 0.4 -0.0 -1.9
C -0.8 0.6 -1.2
N -0.7 0.3 0.3
C 0.8 0.9 1.1
C 1.0 2.3 0.7
N 1.4 0.1 1.8
C -0.9 -0.9 0.7
C -0.5 -1.7 1.7
C -0.9 -2.4 0.4
H 0.4 -1.1 -1.9
H 1.3 0.4 -1.6
H 0.3 0.2 -3.0
H -0.8 1.6 -1.3
H -1.7 0.1 -1.5
H 0.1 2.8 0.9
H 1.2 2.4 -0.4
H 1.8 2.7 1.2
H 0.7 -1.0 1.8
H -0.7 -1.9 2.7
H -0.1 -2.8 -0.3
H -1.9 -2.8 0.3

Product (Å), at -48 kJ/mol:
C -0.0 0.7 -2.2
C -1.3 0.4 -1.4
N -1.0 0.6 -0.0
C 2.2 -0.1 0.7
C 2.1 1.3 0.7
N 2.2 -1.3 0.6
C -1.1 -0.4 0.7
C -0.9 -0.9 2.1
C -1.2 -1.8 0.9
H 0.8 0.0 -2.0
H 0.3 1.7 -2.1
H -0.2 0.6 -3.3
H -2.1 1.0 -1.8
H -1.6 -0.7 -1.6
H 1.1 1.6 0.7
H 2.7 1.8 -0.1
H 2.6 1.7 1.7
H 0.1 -0.9 2.5
H -1.7 -0.7 2.8
H -0.4 -2.5 0.6
H -2.2 -2.3 0.9

Changing bonds at start, saddle and product (Å; atoms numbered as listed): N3–C4 1.40, 1.81, 3.37; N6–H18 1.02, 1.34, 2.89; C8–H18 2.37, 1.35, 1.08